Easiest reactions found, calculated (gas phase, electronic energies; reactants and products apart; closed-shell steps only)

**O=CON=S**

| product | reaction energy (kcal/mol) | barrier (kcal/mol) |
|---|---|---|
| O=CSN=O | -4.9 ± 0.3 | 19.8 ± 0.3 |
| O=C[N+](=O)[S-] | 1.3 ± 0.3 | 31.2 ± 0.3 |

---

**O=COC(=O)CO**

| product | reaction energy (kcal/mol) | barrier (kcal/mol) |
|---|---|---|
| O=C1COC(O)O1 | -5.3 ± 0.3 | 39.5 ± 0.3 |
| O=C=CO.O=CO | 37.2 ± 0.3 | 44.0 ± 0.3 |
| O=COCC(=O)O | -13.4 ± 0.3 | 46.8 ± 0.3 |

---

**C#CCC(C)(O)C(=N)O**

| product | reaction energy (kcal/mol) | barrier (kcal/mol) |
|---|---|---|
| C#CCC(C)(O)C(N)=O | -15.9 ± 0.6 | 34.9 ± 0.6 |
| C=C=C.CC(=O)C(=N)O | 9.9 ± 0.6 | 42.2 ± 0.6 |
| C=C1CC(C)(O)C(=O)N1 | -44.1 ± 0.6 | 62.9 ± 0.6 |
| C#C/C=C(/C)C(=N)O.O | 10.7 ± 0.6 | 67.3 ± 0.6 |
| C=C1CC(C)(O)C(O)=N1 | -29.9 ± 0.6 | 82.5 ± 2.1 |

---

**C[SiH](C)CN.NCC=S**

| product | reaction energy (kcal/mol) | barrier (kcal/mol) |
|---|---|---|
| C[SiH](C)CNSCCN | -14.2 ± 0.6 | 41.9 ± 0.6 |

---

**CC1NC=C1OC#CN=S**

| product | reaction energy (kcal/mol) | barrier (kcal/mol) |
|---|---|---|
| CC1NC=C1O[C]C1=NS1 | 15.8 ± 2.1 | 23.0 ± 2.1 |
| C/C=C(/C=N)OC#CN=S | -19.5 ± 2.1 | 28.2 ± 2.1 |
| CC1NC=C1OC(=S)C#N | -74.5 ± 2.1 | 39.2 ± 2.1 |
| CC1NC=C1C(=C=O)N=S | -54.5 ± 2.1 | 57.2 ± 2.2 |

---

**COC1=C(C=C=C(C)C)S1**

| product | reaction energy (kcal/mol) | barrier (kcal/mol) |
|---|---|---|
| CO[C]C(=S)C=C=C(C)C | 9.2 ± 0.7 | 12.4 ± 0.7 |
| COC(S)=C=C=C=C(C)C | -11.1 ± 0.7 | 37.6 ± 0.7 |

---

**C[C@@]1(F)N[C@H]1C=N**

| product | reaction energy (kcal/mol) | barrier (kcal/mol) |
|---|---|---|
| C/C(F)=[NH+]\[CH-]C=N | 14.2 ± 0.5 | 40.9 ± 0.5 |
| CC1=NC1C=N.F | 19.5 ± 0.5 | 58.1 ± 0.5 |
| C=C1NC1C=N.F | 27.8 ± 0.5 | 66.5 ± 0.5 |
| CC(=N)C(F)C=N | -10.2 ± 0.5 | 66.7 ± 2.1 |
| C=C(F)N/C=C/N | -1.5 ± 0.5 | 67.6 ± 0.5 |
| CC1=C(C=N)N1.F | 50.4 ± 0.5 | 71.8 ± 0.5 |
| C[C@]1(F)[C@@H]2[C@@H](N)N21 | 18.9 ± 0.5 | 81.0 ± 0.5 |

---

**NCC(S)C(=O)F**

| product | reaction energy (kcal/mol) | barrier (kcal/mol) |
|---|---|---|
| F.O=C1NCC1S | 15.5 ± 0.5 | 43.6 ± 0.5 |
| F.NCC1SC1=O | 26.5 ± 0.5 | 44.0 ± 0.5 |
| NC[C@@H]1S[C@@]1(O)F | 19.1 ± 0.5 | 44.1 ± 0.5 |
| C=N.O/C(F)=C/S | 46.7 ± 0.5 | 49.9 ± 0.5 |
| O[C@@]1(F)NC[C@@H]1S | 20.1 ± 0.5 | 56.7 ± 0.5 |
| O[C@@]1(F)NC[C@H]1S | 17.0 ± 0.5 | 57.7 ± 0.6 |
| F.NCC(S)=C=O | 29.4 ± 0.5 | 61.4 ± 0.5 |
| CN.O=C(F)C=S | 31.0 ± 0.5 | 64.2 ± 0.5 |
| NC/C(S)=C(\O)F | 16.4 ± 0.5 | 78.8 ± 0.5 |
| C=N.O=C(F)CS | 24.5 ± 0.5 | 102.6 ± 0.5 |

---

**C=C1N=CC=C1N(C)OC**

| product | reaction energy (kcal/mol) | barrier (kcal/mol) |
|---|---|---|
| C=C1N=CC/C1=N\C.C=O | -19.9 ± 0.7 | 33.8 ± 1.0 |
| CON(C)C1=C2CN2C=C1 | 43.2 ± 0.7 | 50.2 ± 0.7 |
| C=C1N=CC=C1[N+](C)(C)[O-] | 15.9 ± 0.7 | 71.2 ± 0.7 |

---

**CC[C@@H](C)[C@](C)(F)CN**

| product | reaction energy (kcal/mol) | barrier (kcal/mol) |
|---|---|---|
| CCC(C)/C(C)=C/N.F | 11.1 ± 0.6 | 56.3 ± 0.6 |

---

**CC1(PN)CO1.NC1CCN1S**

| product | reaction energy (kcal/mol) | barrier (kcal/mol) |
|---|---|---|
| CC(O)(CN(S)CCC=N)PN | -32.5 ± 0.9 | 46.6 ± 0.8 |

---

**C[C@@]12C[C@@H](C=CN1)O2**

| product | reaction energy (kcal/mol) | barrier (kcal/mol) |
|---|---|---|
| CC(=O)C/C=C\C=N | -9.7 ± 0.6 | 24.2 ± 0.6 |
| C=C/C=C\NC(C)=O | -22.4 ± 0.6 | 56.8 ± 0.6 |
| CC1=NC=CC(O)C1 | -16.2 ± 0.6 | 58.3 ± 0.6 |